Calculated reactions, lowest barriers found (gas phase, no zero-point energy; products apart; from a machine-learned potential)

Start: CCCSC(O)CC
→ CCC=O.CCCS: Ea = 49.5 ± 0.6 kcal/mol, energy change 14.2 ± 0.6 kcal/mol
→ CCC=S.CCCO: Ea = 77.4 ± 0.6 kcal/mol, energy change 24.9 ± 0.6 kcal/mol
→ CC.CCCSC=O: Ea = 90.7 ± 0.6 kcal/mol, energy change 6.7 ± 0.6 kcal/mol  (loss of ethane)
Start: CCC1=NC(ON)C1=O
→ CCC(=C=O)/N=C/ON: Ea = 27.8 ± 0.6 kcal/mol, energy change 0.0 ± 0.6 kcal/mol  (ring opening)
→ CC/C(=N/C=O)C(N)=O: Ea = 45.9 ± 2.1 kcal/mol, energy change -73.5 ± 0.6 kcal/mol
→ CC[C@@]12NO[C@@H](N1)C2=O: Ea = 57.3 ± 0.8 kcal/mol, energy change 4.4 ± 0.7 kcal/mol
→ C/C=C1\N=CC1=O.NO: Ea = 74.2 ± 0.7 kcal/mol, energy change 22.4 ± 0.6 kcal/mol